Calculated relative energies of isomers, kJ/mol (gas phase, no zero-point energy; best shapes found; from a machine-learned potential, ±3 kJ/mol)

isomer,energy
N=C1SNC(=S)C1(N)O,0
N=C1SN=C(S)C1(N)O,5
N#CC(N)(O)C(=S)NS,21
N=C1SN[C@]2(S)O[C@]12N,97
N=C(O)C(=N)SN[C]S,164

---

isomer,energy
C=C=C1C(=C)NCC1(C)N,0
C#CCC1=CC(C)(N)CN1,22
CC1=C2C(=NCC2(C)N)C1,33
C=C1CC2=C1C(C)(N)CN2,47
C=C1C[C@H]2N3C[C@](C)(N)[C@]123,134
CC1=CC2=C1C(C)(N)CN2,169